Easiest reactions found, calculated (gas phase, electronic energies; from a machine-learned potential, ±2 kJ/mol)

Start: BC(=C=C(C)C)NC

| product | barrier (kJ/mol) | reaction energy (kJ/mol) |
|---|---|---|
| B/C(C=C(C)C)=N\C | 225 | -36 |
| BC(=C=NC)C(C)C | 312 | -61 |